Computed reactant, transition state and product (electronic energies, gas phase; machine-learned potential, ±0.6 kcal/mol)

CC1=C(C#N)CN1 → C=C(C#N)C(C)=N (ring opening)

13
reactant, positions in Å
C -0.10 -1.52 1.13
C -0.22 -0.37 0.22
C 0.62 0.49 -0.42
C 2.01 0.56 -0.60
N 3.16 0.65 -0.74
C -0.58 1.21 -1.00
N -1.41 0.15 -0.35
H -0.62 -1.32 2.07
H -0.54 -2.41 0.68
H 0.95 -1.71 1.35
H -0.76 2.20 -0.60
H -0.68 1.21 -2.09
H -2.14 0.45 0.29

13
transition state, 31 kcal/mol above the reactant
C -0.10 -1.37 1.22
C -0.30 -0.39 0.11
C 0.55 0.58 -0.41
C 1.96 0.58 -0.52
N 3.12 0.58 -0.60
C -0.39 1.42 -1.07
N -1.42 -0.25 -0.62
H 0.09 -0.86 2.16
H -0.97 -2.02 1.33
H 0.77 -1.99 1.00
H -1.13 1.94 -0.49
H -0.20 1.84 -2.06
H -2.28 -0.47 -0.11

13
product, -13 kcal/mol relative to the reactant
C 0.05 -1.36 1.03
C -0.61 -0.35 0.14
C 0.28 0.67 -0.50
C 1.69 0.57 -0.25
N 2.82 0.48 -0.04
C -0.19 1.65 -1.28
N -1.86 -0.28 -0.12
H 0.59 -0.86 1.84
H -0.69 -2.04 1.46
H 0.78 -1.94 0.47
H -1.26 1.71 -1.47
H 0.47 2.37 -1.73
H -2.36 -1.02 0.38

Bond lengths, start to saddle to product (Å; atoms in order): C6-N7 1.50, 2.01, 2.80


CC/C=C1\CCN=C1C → CC/C=C1\CC=[NH+][C-]1C ([1,2] hydrogen shift)

22
reactant, positions in Å
C -2.30 1.75 -1.20
C -0.78 1.73 -1.02
C -0.26 0.33 -0.89
C 0.39 -0.16 0.17
C 0.78 0.53 1.45
C 1.52 -0.58 2.22
N 1.50 -1.79 1.39
C 0.89 -1.54 0.30
C 0.70 -2.58 -0.76
H -2.80 1.33 -0.33
H -2.59 1.17 -2.07
H -2.66 2.77 -1.34
H -0.31 2.21 -1.88
H -0.50 2.31 -0.14
H -0.46 -0.33 -1.73
H 1.42 1.40 1.26
H -0.10 0.89 1.99
H 2.56 -0.32 2.43
H 1.05 -0.81 3.18
H 1.15 -2.26 -1.70
H 1.17 -3.51 -0.44
H -0.36 -2.75 -0.94

22
transition state, 74 kcal/mol above the reactant
C -2.34 1.77 -1.13
C -0.81 1.76 -1.01
C -0.26 0.38 -0.92
C 0.31 -0.15 0.19
C 0.58 0.55 1.51
C 1.40 -0.48 2.26
N 1.37 -1.69 1.51
C 0.84 -1.49 0.30
C 0.92 -2.50 -0.78
H -2.79 1.31 -0.25
H -2.66 1.20 -2.00
H -2.72 2.78 -1.22
H -0.39 2.27 -1.89
H -0.51 2.35 -0.14
H -0.36 -0.25 -1.79
H 1.10 1.50 1.39
H -0.35 0.75 2.05
H 2.45 -1.37 1.75
H 1.44 -0.59 3.33
H 1.54 -2.15 -1.61
H 1.33 -3.43 -0.40
H -0.07 -2.71 -1.19

22
product, 37 kcal/mol relative to the reactant
C -2.41 1.68 -1.09
C -0.89 1.78 -1.02
C -0.24 0.43 -0.95
C 0.32 -0.10 0.16
C 0.49 0.58 1.52
C 1.42 -0.35 2.25
N 1.52 -1.45 1.49
C 0.91 -1.40 0.28
C 1.13 -2.40 -0.79
H -2.81 1.17 -0.22
H -2.71 1.11 -1.97
H -2.87 2.67 -1.16
H -0.52 2.32 -1.89
H -0.61 2.37 -0.14
H -0.26 -0.17 -1.85
H 0.88 1.60 1.43
H -0.47 0.66 2.04
H 2.01 -2.28 1.79
H 1.56 -0.43 3.32
H 1.76 -2.00 -1.60
H 1.62 -3.29 -0.40
H 0.19 -2.71 -1.24

Changing bonds at start, saddle and product (Å; atoms numbered as listed): C6-H18 1.09, 1.47, 2.07; N7-H18 2.08, 1.15, 1.01